Loss of hydrogen chloride, calculated barrier and reaction energy (gas phase, no zero-point energy; relative to the pair in contact; products in contact; ±0.6 kcal/mol)

(barrier, reaction energy; kcal/mol)
COOCCC#N.[Cl-]>>CO.Cl.N#C/C=C/[O-]  26.8  -55.3
COOCCC#N.[Cl-]>>C=O.Cl.N#CCC[O-]  29.5  -20.4
COOCB(O)O.[Cl-]>>CO.Cl.O=C[B-](=O)O  34.7  -25.5
COOCC1CCC1.[Cl-]>>C[O-].Cl.O=CC1CCC1  32.2  -10.7